Isomers by computed energy, kcal/mol (electronic energies, gas phase; best shapes found; machine-learned potential, ±0.6 kcal/mol)

CCC(=O)C(=O)CN < C=C(OC)C(=O)CN < COC1=C(CN)OC1
0.0, 18.1, 52.6

NC1(F)NP1Cl < N/C(F)=[NH+]\[P-]Cl < N/C(F)=[NH+]/[P-]Cl
0.0, 9.3, 20.0

CC1(O)C=CNC1 < C#CC(C)(O)CN < CC(=C=CO)CN < C=C1OC1(C)CN
0.0, 26.9, 28.5, 32.2

CC/C(O)=C(/C)C#N < CN=C=C(C)C(C)=O < C=C1O/C(=N\C)C1C < C=C(O)C(C)=C=NC < C/N=C/C1(C)CC1=O < C=NC1=C(C)C1(C)O < C=C([O-])C(C)C#[N+]C
0.0, 18.5, 27.7, 33.6, 41.6, 59.1, 65.8